Computed reactions and their energies (gas phase, electronic energies; products apart; machine-learned potential, ±0.7 kcal/mol)

Reactant: CCCC(CC)C/N=C/O
Product: CCCC(CC)CNC=O
Reaction energy: -12 kcal/mol

Reactant: CCCC(CC)C/N=C/O
Product: C/C=C/CCC.C=NCO
Reaction energy: +36 kcal/mol

Reactant: CCCC(CC)C/N=C/O
Product: C=NCO.CC/C=C/CC
Reaction energy: +37 kcal/mol

Reactant: CCCC(CC)C/N=C/O
Product: CC[C@@H]1CN[C@@H](O)[C@H](C)C1
Reaction energy: -10 kcal/mol

Reactant: CCCC(CC)C/N=C/O
Product: CCC[C@@H]1CN[C@H](O)[C@H]1C
Reaction energy: -5 kcal/mol